Calculated reactions, lowest barriers found (electronic energies, gas phase; relative to separate molecules; products apart, ions in contact; closed-shell steps only; from a machine-learned potential)

# CCOC(=S)S.FC1=C2CN2S1

| product | barrier (kcal/mol) | reaction energy (kcal/mol) |
|---|---|---|
| CCOC(=S)[S-].FC1=[S+]N2CC12 | 3 ± 1 | 0 ± 1 |

# CCC[C@@H](C)[C@@H](N)S

| product | barrier (kcal/mol) | reaction energy (kcal/mol) |
|---|---|---|
| CCC[C@@H](C)[C@@H]([NH3+])[S-] | 32 ± 1 | 21 ± 1 |
| CCCC(C)C=N.S | 43 ± 1 | 16 ± 1 |
| CCC/C(C)=C/N.S | 76 ± 1 | 16 ± 1 |
| CCCCC.NC=S | 76 ± 1 | 7 ± 1 |

# NC1CCOC=C1CBr

| product | barrier (kcal/mol) | reaction energy (kcal/mol) |
|---|---|---|
| C=C.N/C=C(/C=O)CBr | 47 ± 1 | 19 ± 1 |
| C=C.N/C=C(\C=O)CBr | 51 ± 1 | 18 ± 1 |
| C=C[C@@H](N)[C@@H](C=O)CBr | 72 ± 1 | 11 ± 1 |
| BrC[C@@]12COCC[C@@H]1N2 | 86 ± 1 | 16 ± 1 |
| C=C(CBr)C(N)CC=O | 89 ± 2 | 8 ± 1 |
| N=CCCO/C=C/CBr | 100 ± 1 | 20 ± 1 |
| CCO/C=C(\C=N)CBr | 106 ± 1 | 15 ± 1 |

# CCC/C(=C(\C)N)C(C)C

| product | barrier (kcal/mol) | reaction energy (kcal/mol) |
|---|---|---|
| CCCC(C(C)=N)C(C)C | 69 ± 1 | -4 ± 1 |
| C.C/C=C(/CCC)C(C)=N | 70 ± 1 | 15 ± 1 |
| C=C(N)C(=C)C(C)C.CC | 76 ± 2 | 20 ± 1 |
| C.CCCC(=C=N)C(C)C | 104 ± 1 | 24 ± 1 |
| CCCC(CCC)=C(C)N | 138 ± 1 | -1 ± 1 |

# C=C=NCCCl.N/[N+]([O-])=N/CN=O

| product | barrier (kcal/mol) | reaction energy (kcal/mol) |
|---|---|---|
| C/C(=N/CCCl)N(CN=O)[N+](=N)[O-] | 28 ± 1 | -26 ± 1 |

# C/C(=C/Cl)CCOCF

| product | barrier (kcal/mol) | reaction energy (kcal/mol) |
|---|---|---|
| C=C/C(C)=C\Cl.OCF | 68 ± 1 | 16 ± 1 |
| CC/C(C)=C\Cl.O=CF | 91 ± 2 | -4 ± 1 |